Calculated reactions, lowest barriers found (gas phase, electronic energies; products apart; closed-shell steps only)

reaction, barrier, reaction energy (kcal/mol)
NC1=C(O)C(N)OC1 >> N=C/C(O)=C(/N)CO  51.6 ± 0.6  1.9 ± 0.6
NC1=C(O)C(N)OC1 >> N.Nc1cocc1O  69.2 ± 0.6  10.3 ± 0.6
NC1=C(O)C(N)OC1 >> N=C1CO[C@H](N)[C@H]1O  74.9 ± 0.6  1.4 ± 0.6
NC1=C(O)C(N)OC1 >> N=C1COC(N)C1=O.[H][H]  76.8 ± 0.6  29.8 ± 0.6
CN/C(C)=C(\S)COC >> C=C(S)C(C)NC.C=O  55.3 ± 0.6  12.7 ± 0.6
CN/C(C)=C(\S)COC >> C/N=C(\C)C(=S)COC.[H][H]  58.6 ± 0.6  31.6 ± 0.6
CN/C(C)=C(\S)COC >> COC[C@H](S)[C@]1(C)CN1  105.8 ± 0.6  9.4 ± 0.6
COC(=O)C(C)(F)SN >> CC(F)=S.COC(N)=O  56.7 ± 0.6  -5.2 ± 0.6
COC(=O)C(C)(F)SN >> CC1(F)SNC1=O.CO  60.0 ± 0.6  28.3 ± 0.6
COC(=O)C(C)(F)SN >> CO[C@]1(O)NS[C@]1(C)F  74.4 ± 0.6  22.7 ± 0.6
COC(=O)C(C)(F)SN >> CC(F)=S=N.COC=O  78.4 ± 0.6  51.1 ± 0.6
COC(=O)C(C)(F)SN >> COC(=O)SC(C)(N)F  83.8 ± 0.7  -13.2 ± 0.6
COC(=O)C(C)(F)SN >> COC(C)(SN)C(=O)F  88.9 ± 0.6  7.1 ± 0.6
COC(=O)C(C)(F)SN >> C=O.CC(F)([C]O)SN  106.1 ± 0.6  81.1 ± 0.6
CC(=O)COC(=O)/C=C\C1CCC1 >> CC(=O)CO/C(O)=C/C=C1CCC1  42.0 ± 0.5  24.2 ± 0.5
CC(=O)COC(=O)/C=C\C1CCC1 >> CC(=O)COC(=O)C1CC12CCC2  64.7 ± 0.6  4.4 ± 0.5
CC(=O)COC(=O)/C=C\C1CCC1 >> CC(=O)COC(=O)C1C=CCCC1  69.6 ± 2.1  -24.9 ± 0.5
C/C=C(\CF)OC(C)=O >> CC#CCF.CC(=O)O  58.4 ± 0.6  24.4 ± 0.6
C/C=C(\CF)OC(C)=O >> C=CC(=C)OC(C)=O.F  63.7 ± 0.7  9.4 ± 0.6
C/C=C(\CF)OC(C)=O >> CC(=O)O.CC=C=CF  64.0 ± 0.6  27.6 ± 0.6
C/C=C(\CF)OC(C)=O >> C=C(O)O/C(=C/C)CF  75.0 ± 0.6  25.2 ± 0.6
C/C=C(\CF)OC(C)=O >> C[C@H]1O/C(=C/F)[C@H](C)O1  86.1 ± 0.6  14.9 ± 0.7
C=CC(C=O)OC=O >> O=C/C=C/COC=O  44.7 ± 0.3  -4.5 ± 0.3
C=CC(C=O)OC=O >> C/C=C(/C=O)OC=O  47.5 ± 0.3  -6.3 ± 0.3
C=CC(C=O)OC=O >> C/C=C/C=O.O=C=O  52.3 ± 0.3  -27.1 ± 0.3
C=CC(C=O)OC=O >> C/C=C\C=O.O=C=O  52.7 ± 0.3  -24.5 ± 0.3
C=CC(C=O)OC=O >> O=CC1=CCC(O)O1  64.0 ± 0.4  -3.2 ± 0.3
C=CC(C=O)OC=O >> C=CC(O)C=O.[C-]#[O+]  64.4 ± 0.3  8.2 ± 0.3
C=CC(C=O)OC=O >> C=C/C(=C\O)OC=O  67.0 ± 0.3  6.3 ± 0.3
O=C1OBS1 >> B=O.O=C=S  23.8 ± 0.3  -0.6 ± 0.3
O=C1OBS1 >> B=S.O=C=O  26.9 ± 0.3  7.3 ± 0.4
O=C1OBS1 >> O=BS.[C-]#[O+]  69.4 ± 2.0  -2.5 ± 0.3
CPC(C)O >> C/C=P/C.O  56.8 ± 0.4  10.1 ± 0.3
CPC(C)O >> C/C=P\C.O  56.9 ± 0.3  10.8 ± 0.3
CPC(C)O >> C=CPC.O  69.1 ± 0.3  12.9 ± 0.3
CPC(C)O >> CC=O.CP  77.6 ± 0.3  14.4 ± 0.3
CPC(C)O >> CPC(C)=O.[H][H]  89.8 ± 0.4  20.0 ± 0.3
CPC(C)O >> C.CPC=O  91.5 ± 0.4  11.5 ± 0.4
C[C@H]1SNN[C@H]2N[C@]21C >> C[C@H]1SNN=C[C@@]1(C)N  57.3 ± 0.7  -18.9 ± 0.6
CS(=O)COC(=O)/C=C/CCl >> C[S+](O)[CH-]OC(=O)/C=C/CCl  49.2 ± 0.8  27.2 ± 0.8
CS(=O)COC(=O)/C=C/CCl >> [CH2-][S+](O)COC(=O)/C=C/CCl  51.6 ± 0.8  26.7 ± 0.8
CS(=O)COC(=O)/C=C/CCl >> [CH2-][S+]1COC(=O)CC(CCl)O1  66.2 ± 0.8  24.8 ± 0.8
CS(=O)COC(=O)/C=C/CCl >> C[S+]1[CH-]OC(=O)CC(CCl)O1  67.1 ± 0.8  23.9 ± 0.8
CS(=O)COC(=O)/C=C/CCl >> C[S+]1[CH-]OC(=O)C(CCCl)O1  79.5 ± 0.8  40.8 ± 0.8
CS(=O)COC(=O)/C=C/CCl >> CS(=O)COC(O)=C=CCCl  79.7 ± 0.8  40.8 ± 0.8
CS(=O)COC(=O)/C=C/CCl >> CS(=O)CO.O=C=C=CCCl  79.8 ± 0.8  50.2 ± 0.8
CS(=O)COC(=O)/C=C/CCl >> CSCOC(=O)CC(=O)CCl  92.6 ± 0.8  -27.0 ± 0.8
C=C(S)C(C)=C=CNN >> C=C1SC1(C)/C=C\NN  21.9 ± 0.7  -3.5 ± 0.6
C=C(S)C(C)=C=CNN >> C=C(S)/C(C)=C/C=N/N  53.6 ± 0.7  -21.9 ± 0.6
C=C(S)C(C)=C=CNN >> C=C=S.CC#CCNN  54.9 ± 0.6  30.2 ± 0.6
C=C1C[C@H]2C[C@@H]1C=N2 >> C=C1CC=N[C@H]2C[C@@H]12  64.1 ± 2.1  12.2 ± 0.6